Computed activation energies (gas phase, no zero-point energy; from a machine-learned potential, ±3 kJ/mol)

reaction, barrier (kJ/mol)
CC/N=N/[C@@H](C)[C@H](N)O >> C/C=N/NCC.NC=O  137
CC/N=N/[C@@H](C)[C@H](N)O >> CC/N=N/C(C)C=O.N  184
CC/N=N/[C@@H](C)[C@H](N)O >> CC/N=N/C(C)C=N.O  237
CC/N=N/[C@@H](C)[C@H](N)O >> C/C=N/N[C@@H](C)[C@H](N)O  271
CC/N=N/[C@@H](C)[C@H](N)O >> CCN/N=C(/C)C(N)O  282
CC/N=N/[C@@H](C)[C@H](N)O >> C/C=N/N(CC)C(N)O  289